Loss of methylamine, calculated barrier and reaction energy (gas phase, no zero-point energy; products apart; closed-shell steps only; machine-learned potential)

(barrier, reaction energy; kJ/mol)
- C=NCC(C)C(=O)CONC → C=NCC(C)C(=O)C=O.CN: 207 ± 3, -98 ± 3
- CN[C@@](C)(CN)[C@@H](C)O → C=C(CN)C(C)O.CN: 330 ± 3, +99 ± 3
- CN[C@@H](C)C(=O)[C@H](C)N → C=CC(=O)C(C)N.CN: 276 ± 3, +84 ± 3
- CNSNC → CN.CN=S: 214 ± 2, +126 ± 2
- CC[C@@H](O)C(=N)[C@@H](O)NC → CCC(O)C(=N)C=O.CN: 173 ± 3, +68 ± 3
- C=C1O[C@@H]1[C@](C)(O)NC → C=C1OC1C(C)=O.CN: 179 ± 3, +51 ± 3